O=C1C=CC(=O)C(CCl)=C1 with 7 partners: lowest calculated barriers found (gas phase, no zero-point energy; relative to separate molecules; ±4 kJ/mol)

| partner | products | barrier (kJ/mol) | reaction energy (kJ/mol) |
|---|---|---|---|
| isoprene | CC1=CC[C@]2(CCl)C(=O)C=CC(=O)[C@@H]2C1 | 58 | -159 |
| vinyl alcohol | O=CCC1(O)C=CC(=O)C(CCl)=C1 | 65 | -77 |
| hydrogen bromide | O=C1C=CC(O)(Br)C=C1CCl | 74 | -26 |
| N,N-dimethylvinylamine | C[N+](C)=CCOc1ccc([O-])c(CCl)c1 | 79 | 69 |
| 2-methoxybutadiene | C=C(OC)[C@H](C)[C@H]1C(=O)C=CC(=O)/C1=C/Cl | 143 | -83 |
| formic acid | O=COC1(CCl)CC(=O)C=CC1=O | 153 | -27 |
| hydrogen fluoride | O=C1C=CC(O)(F)C=C1CCl | 154 | -13 |